Loss of water, calculated (electronic energies, gas phase; products apart; closed-shell steps only; machine-learned potential, ±0.03 eV)

(reaction energy; eV)
CNSC1=C(N)NCC1O | CNSC1=CCN=C1N.O | 0.13
CCC(O)(NC)C(C)=S | C/C=C(\NC)C(C)=S.O | 0.45
C/C=C(/[C@H](C)O)[C@@H](O)COC | C=C/C(=C\COC)C(C)O.O | 0.60
C/C=C(/[C@H](C)O)[C@@H](O)COC | C=C/C(=C/COC)C(C)O.O | 0.66
CN/C(O)=N/N=C(\F)NN | CN=C=N/N=C(\F)NN.O | 1.47
OCC1(O)CCNC1 | O.OCC1=CCNC1 | 0.71
CC(C)=C(CCl)C(C)O | C=CC(CCl)=C(C)C.O | 0.53
C=C(C)C(O)(CO)CF | C=C(C)/C(=C\F)CO.O | 0.70
N/C(O)=C(/N)S | N=C=C(N)S.O | 1.54
OCC1(O)CCNC1 | O.O/C=C1\CCNC1 | 0.58